Lowest calculated barriers found (gas phase, no zero-point energy; products apart, ions in contact; closed-shell steps only; ±0.6 kcal/mol)

reaction, barrier, reaction energy (kcal/mol)
FC(F)(CCl)C(=S)Cl >> F[C@]1(CCl)S[C@@]1(F)Cl  69  10
FC(F)(CCl)C(=S)Cl >> FCC(F)(Cl)C(=S)Cl  69  7
FC(F)(CCl)C(=S)Cl >> F.F/C(=C\Cl)C(=S)Cl  70  15
FC(F)(CCl)C(=S)Cl >> FC1(F)C[S+](Cl)[C-]1Cl  70  28
FC(F)(CCl)C(=S)Cl >> FS/C(Cl)=C(/F)CCl  71  21
FC(F)(CCl)C(=S)Cl >> F.F/C(=C/Cl)C(=S)Cl  75  20
FC(F)(CCl)C(=S)Cl >> FC(F)(Cl)CC(=S)Cl  80  -5
FC(F)(CCl)C(=S)Cl >> FC(F)=CCl.S[C]Cl  82  74
FC(F)(CCl)C(=S)Cl >> F[C@@H](Cl)[C@@H](F)C(=S)Cl  105  6
N=CC([O-])OO >> C#N.O.O=[C-]O  25  -60
N=CC([O-])OO >> [NH-]C(C=O)OO  27  14
N=CC([O-])OO >> N=CC([O-])(O)O  29  -69
N=CC([O-])OO >> N=C[O-].O=CO  30  -76
N=CC([O-])OO >> C=N.O=CO[O-]  34  3
N=CC([O-])OO >> N=[C-]C(O)OO  50  40
CCOC/C(O)=N\C >> CCOCC(=O)NC  33  -17
CCOC/C(O)=N\C >> C=NC(=C)O.CCO  80  22
CCOC/C(O)=N\C >> CCO/C=C(/O)NC  87  12
COCSCN >> C=N.COCS  52  22
COCSCN >> COC[NH2+]C[S-]  59  24
COCSCN >> COC.NC=S  66  6
COCSCN >> CNCSCO  81  -6